Loss of methanol: 12 computed examples (electronic energies, gas phase; products apart; closed-shell steps only; ±0.7 kcal/mol)

barrier, reaction energy in kcal/mol
- CO[C@@](C)(O)[C@@H](S)CN → CC(=O)C(S)CN.CO: 42, 8
- C=C(OC)C(C)OCCC → C#CC(C)OCCC.CO: 85, 36
- O=C(CO)C(S)P(F)Cl → CO.O=C1SC1P(F)Cl: 76, 30
- CO[C@@](C)(S)[C@](F)(S)C(C)=O → CC(=O)C(F)(S)C(C)=S.CO: 45, 17
- CON/C=C(\CS)CCO → CO.N=CC1(CCO)CS1: 30, -22
- C=C(OC)C(=O)C(C)(C)N → C#CC(=O)C(C)(C)N.CO: 83, 34
- COC/C=C\C[SiH3] → C=C/C=C\[SiH3].CO: 71, 13
- CCC(Cl)(CC(=N)OC)SN → CCC(Cl)(C=C=N)SN.CO: 77, 40
- CCC(Cl)(CC(=N)OC)SN → CCC(Cl)(CC#N)SN.CO: 66, 13
- COC(C[SiH3])C(C)(C)OC → CO.COC(C[SiH3])=C(C)C: 74, 17
- COC(C)(S)C(C)(C)NC=O → CC(=S)C(C)(C)NC=O.CO: 38, 12
- COC(=N)C(C)(C)N → CC1(C)NC1=N.CO: 82, 47